Substituent effects on [R]C=C with methylborane (addition), calculated (gas phase, no zero-point energy; relative to separate molecules; lowest routes found; ±0.5 kcal/mol)

R = trifluoromethyl: BC.C=CC(F)(F)F → CBC(C)C(F)(F)F

| R | barrier (kcal/mol) | reaction energy (kcal/mol) |
|---|---|---|
| ethyl | -4.4 | -32.9 |
| methoxycarbonyl | -3.9 | -35.5 |
| formyl | -3.5 | -34.2 |
| carboxy | -3.3 | -35.8 |
| trifluoromethyl | -2.7 | -38.4 |
| bromo | -1.0 | -37.4 |